Lowest calculated barriers found (gas phase, no zero-point energy; reactants and products apart; machine-learned potential)

Start: COc1ccc(C=C=O)cc1.[CH2-][N+](C)=O
- COc1ccc(C(=C=O)CN(C)O)cc1: ΔE -22.9 ± 1.1 kcal/mol, barrier 22.7 ± 1.1 kcal/mol  (addition)
- C=NC.COc1ccc(C2OC2=O)cc1: ΔE -28.2 ± 1.1 kcal/mol, barrier 46.0 ± 1.1 kcal/mol
- C=NC.COc1ccc(C=O)cc1.[C-]#[O+]: ΔE -43.0 ± 1.1 kcal/mol, barrier 50.4 ± 2.3 kcal/mol  (loss of carbon monoxide)

Start: CC(N)CN=N
- C=NN.CC=N: ΔE 16.1 ± 0.4 kcal/mol, barrier 46.0 ± 0.4 kcal/mol
- C=CN.C=NN: ΔE 19.1 ± 0.4 kcal/mol, barrier 57.2 ± 0.5 kcal/mol
- CC(N)/C=[NH+]/[NH-]: ΔE 15.3 ± 0.4 kcal/mol, barrier 59.1 ± 0.4 kcal/mol

Start: O=CCC(=O)O.[SiH4]
- O=C(O)CCO[SiH3]: ΔE -43.4 ± 0.5 kcal/mol, barrier 35.1 ± 0.5 kcal/mol  (addition)
- O=CCC(O)O[SiH3]: ΔE -27.9 ± 0.5 kcal/mol, barrier 38.3 ± 0.5 kcal/mol  (addition)
- O=CCC(=O)O[SiH3].[H][H]: ΔE -14.8 ± 0.5 kcal/mol, barrier 45.9 ± 0.5 kcal/mol
- C=CO[SiH3].O=CO: ΔE -16.3 ± 0.5 kcal/mol, barrier 49.2 ± 0.5 kcal/mol

Start: CC(=O)OC/C=C\C1CO1
- CC(=O)O/C=C/C=C\CO: ΔE -14.8 ± 0.4 kcal/mol, barrier 47.7 ± 2.1 kcal/mol
- CC(=O)OCC/C=C\C=O: ΔE -24.9 ± 0.4 kcal/mol, barrier 56.4 ± 2.0 kcal/mol
- CC(=O)/C=C\COC(C)=O: ΔE -30.2 ± 0.4 kcal/mol, barrier 64.7 ± 2.1 kcal/mol

Start: C=CO.CC(=O)CC=O
- CC(=O)CC(O)CC=O: ΔE -27.3 ± 0.4 kcal/mol, barrier 14.2 ± 0.4 kcal/mol  (addition)
- CC(O)(CC=O)CC=O: ΔE -22.5 ± 0.4 kcal/mol, barrier 16.8 ± 0.4 kcal/mol  (addition)

Start: CCCON(SN)C(=O)S
- CCCON(SN)C(O)=S: ΔE 5.5 ± 0.7 kcal/mol, barrier 32.7 ± 0.7 kcal/mol  ([1,3] hydrogen shift)
- CCCONSN.O=C=S: ΔE 1.2 ± 0.7 kcal/mol, barrier 36.4 ± 0.7 kcal/mol
- CCC=O.NS/N=C(/O)S: ΔE -13.8 ± 0.7 kcal/mol, barrier 47.4 ± 0.7 kcal/mol
- CCCO/N=C(\O)S.N=S: ΔE 45.2 ± 2.1 kcal/mol, barrier 53.6 ± 0.7 kcal/mol
- CCCONC(=O)S.N=S: ΔE 40.1 ± 2.1 kcal/mol, barrier 65.6 ± 0.7 kcal/mol
- C=CC.NSN(O)C(=O)S: ΔE 17.9 ± 0.7 kcal/mol, barrier 66.8 ± 0.7 kcal/mol  (loss of propene)
- CCCON1SNC1(O)S: ΔE 35.4 ± 0.7 kcal/mol, barrier 73.9 ± 0.7 kcal/mol

Start: [N-]=[N+]=NC(=O)/C=C/Cc1ccccc1
- N#N.O=C=N/C=C/Cc1ccccc1: ΔE -52.9 ± 1.0 kcal/mol, barrier 32.8 ± 1.0 kcal/mol  (loss of nitrogen)
- [N-]=[N+]=NC(C=C=O)Cc1ccccc1: ΔE 17.5 ± 1.0 kcal/mol, barrier 43.2 ± 1.0 kcal/mol  ([3,3] sigmatropic shift)

Start: C=C1NCC[C@@H]1C[C@@H](O)S
- C=C1NCCC1CC=S.O: ΔE 12.7 ± 0.7 kcal/mol, barrier 41.8 ± 0.7 kcal/mol  (loss of water)
- C=C1NCCC1CC=O.S: ΔE 11.6 ± 0.7 kcal/mol, barrier 47.6 ± 0.7 kcal/mol  (loss of hydrogen sulfide)
- C=C1NCCC1C.OC=S: ΔE 9.6 ± 0.7 kcal/mol, barrier 85.7 ± 2.1 kcal/mol